Partners for S=C=NCC1CC1: lowest calculated barriers found (electronic energies, gas phase; relative to separate molecules; closed-shell steps only)

dimethylamine: C[NH+](C)/C([S-])=N/CC1CC1, barrier 8.1 ± 0.7 kcal/mol, ΔE -2.3 ± 0.7 kcal/mol
nitrone: CN1CS/C(=N/CC2CC2)O1, barrier 11.7 ± 0.8 kcal/mol, ΔE -16.4 ± 0.8 kcal/mol
ozone: C1CC1C/N=C1\OOOS1, barrier 15.3 ± 0.7 kcal/mol, ΔE -24.2 ± 0.7 kcal/mol
acetic acid: CC(=O)OC(=S)NCC1CC1, barrier 18.7 ± 0.8 kcal/mol, ΔE -6.7 ± 0.8 kcal/mol
hydrogen chloride: S=C(Cl)NCC1CC1, barrier 24.8 ± 0.6 kcal/mol, ΔE -8.8 ± 0.6 kcal/mol
ethanol: CCO/C(S)=N/CC1CC1, barrier 31.5 ± 0.7 kcal/mol, ΔE -6.0 ± 0.7 kcal/mol
furan: C1=C[C@@H]2O[C@H]1/C(=N\CC1CC1)S2, barrier 32.2 ± 0.9 kcal/mol, ΔE 9.6 ± 0.8 kcal/mol
dimethylborane: CB(C)CCCCN=C=S, barrier 39.4 ± 0.7 kcal/mol, ΔE -39.5 ± 0.7 kcal/mol
methanol: CO/C(S)=N\CC1CC1, barrier 39.4 ± 0.6 kcal/mol, ΔE -0.6 ± 0.6 kcal/mol
2-methoxybutadiene: C/C=C(\CC1(CN=C=S)CC1)OC, barrier 58.3 ± 0.9 kcal/mol, ΔE -21.5 ± 0.9 kcal/mol
hydrazine: NNS/C=N/CC1CC1, barrier 60.2 ± 2.1 kcal/mol, ΔE 4.0 ± 0.6 kcal/mol
boron trifluoride: F[B-](F)(F)/[N+](C=S)=C\C1CC1, barrier 69.2 ± 0.8 kcal/mol, ΔE -4.4 ± 0.8 kcal/mol
methylenetrimethylphosphorane: CP12(C)CSC(C1)N2CC1CC1, barrier 81.0 ± 0.9 kcal/mol, ΔE -1.3 ± 0.9 kcal/mol